Calculated start, saddle point and product (electronic energies, gas phase; ±0.4 kcal/mol)

CC(=O)C/C=[O+]/C(C)(C)C → CC1=CC([OH+]C(C)(C)C)O1

Reactant (Å):
C -0.62 0.53 -0.31
C -0.67 2.00 -0.13
O -0.37 -0.20 0.66
C 0.63 2.47 -0.81
C 0.84 3.94 -0.96
O 1.41 1.62 -1.17
H -0.77 0.09 -1.29
H -1.54 2.42 -0.62
H -0.67 2.27 0.92
H 0.08 4.34 -1.64
H 0.71 4.44 -0.00
H 1.83 4.13 -1.36
C 1.35 -1.86 0.71
C -0.15 -1.74 0.55
C -0.66 -2.24 -0.77
C -0.93 -2.26 1.73
H 1.61 -2.92 0.71
H 1.68 -1.43 1.65
H 1.87 -1.38 -0.11
H -0.55 -3.33 -0.76
H -1.71 -2.02 -0.92
H -0.07 -1.88 -1.62
H -1.99 -2.09 1.61
H -0.76 -3.33 1.81
H -0.59 -1.78 2.65

Transition state (Å), 59.3 kcal/mol above it:
C -0.82 0.63 -0.85
C -1.09 1.99 -0.25
O -0.77 -0.12 0.34
C 0.18 2.33 -0.72
C 1.06 3.49 -0.77
O 0.54 1.13 -1.19
H -1.30 0.16 -1.69
H -1.99 2.56 -0.09
H -0.73 1.03 0.81
H 0.72 4.14 -1.58
H 0.99 4.06 0.16
H 2.09 3.19 -0.96
C 1.39 -1.28 0.62
C -0.10 -1.49 0.50
C -0.49 -2.29 -0.72
C -0.72 -2.02 1.77
H 1.86 -2.24 0.80
H 1.62 -0.63 1.47
H 1.81 -0.85 -0.29
H -0.12 -3.30 -0.59
H -1.57 -2.33 -0.84
H -0.03 -1.89 -1.63
H -1.80 -2.12 1.66
H -0.30 -3.00 1.98
H -0.50 -1.36 2.61

Product (Å), at 33.1 kcal/mol:
C -0.83 0.79 -0.56
C -1.10 2.20 -0.18
O -0.76 -0.12 0.59
C 0.11 2.48 -0.70
C 0.98 3.61 -1.05
O 0.48 1.15 -1.01
H -1.41 0.27 -1.31
H -1.95 2.75 0.17
H -0.39 0.38 1.34
H 1.10 3.66 -2.13
H 0.55 4.54 -0.69
H 1.97 3.46 -0.61
C 1.41 -1.34 0.63
C -0.08 -1.55 0.51
C -0.52 -2.13 -0.80
C -0.69 -2.24 1.71
H 1.88 -2.32 0.64
H 1.67 -0.83 1.56
H 1.80 -0.78 -0.21
H -0.16 -3.16 -0.83
H -1.60 -2.15 -0.89
H -0.07 -1.61 -1.65
H -1.76 -2.33 1.61
H -0.26 -3.24 1.78
H -0.45 -1.71 2.63

Bond lengths, start to saddle to product (Å; atoms in order): C2–H9 1.09, 1.48, 2.48; C1–O6 2.46, 1.49, 1.43; O3–H9 2.50, 1.24, 0.97